Isomers by computed energy, kcal/mol (gas phase, no zero-point energy; best shapes found; machine-learned potential, ±0.6 kcal/mol)

CPC(C)(O)CC(=O)S < CPC(C)(O)CC(O)=S < CPC(C)(O)/C=C(/O)S
0.0, 2.6, 21.1

C[C@H]1CCC2=NCO[C@@]2(C)C1 < C/C=C/C1(C)OCN=C1CC < C=C/C=C(C)/C(CC)=N\CO < C/C=C/C1(C)OC=[NH+][C-]1CC
0.0, 20.2, 36.2, 65.7

C=C1C[C@H](CF)[C@@H](C)C1 < C=C(C)C/C(C)=C\CF < C=CC(CF)CC(=C)C
0.0, 15.1, 17.8

N=NC1=CCCC=N1 < N=NC1=NCCC=C1 < N=N[C@]12C[C@H]1CC=N2 < C=C/C=C(\N=C)N=N
0.0, 0.3, 10.0, 21.0

C/N=C/CC(=O)O < C=CC(=O)N(C)O < C/[N+]([O-])=C\CC=O < CN(O)C1CC1=O
0.0, 44.5, 61.9, 83.3

B/N=C1/CCC1=N < [BH3-][N+]#CCCC#N < N#CCCC1=[NH+][BH2-]1 < [BH3-][N+]#CCC=C=N
0.0, 3.1, 10.8, 27.6